Computed reactions, easiest found (electronic energies, gas phase; reactants and products apart; closed-shell steps only; from a machine-learned potential)

Reactant: COC(=N)C=O.NC1=C(Cl)CO1
Product: COC(=N)[C@@H](O)[C@]1(Cl)COC1=N
Reaction energy: -144 ± 4 kJ/mol
Barrier: 20 ± 4 kJ/mol

Reactant: COC(=N)C=O.NC1=C(Cl)CO1
Product: COC(=N)[C@@H](O)[C@@]1(N)OC=C1Cl
Reaction energy: -81 ± 4 kJ/mol
Barrier: 153 ± 4 kJ/mol

Reactant: CC(=O)NCC(N)(O)C#N
Product: CC(=O)NCC(=O)C#N.N
Reaction energy: 64 ± 3 kJ/mol
Barrier: 149 ± 3 kJ/mol

Reactant: CC(=O)NCC(N)(O)C#N
Product: C#N.CC(=O)NCC(N)=O
Reaction energy: -2 ± 3 kJ/mol
Barrier: 201 ± 3 kJ/mol

Reactant: CC(=O)NCC(N)(O)C#N
Product: C/C(O)=N\CC(N)(O)C#N
Reaction energy: 51 ± 3 kJ/mol
Barrier: 217 ± 3 kJ/mol

Reactant: CC(=O)NCC(N)(O)C#N
Product: C[C@@]1(O)NC[C@@](O)(C#N)N1
Reaction energy: 50 ± 3 kJ/mol
Barrier: 222 ± 3 kJ/mol

Reactant: CC(=O)NCC(N)(O)C#N
Product: CC(=O)NCC(=N)C#N.O
Reaction energy: 64 ± 3 kJ/mol
Barrier: 259 ± 3 kJ/mol

Reactant: CC(=O)NCC(N)(O)C#N
Product: C=NC(C)=O.N=C=C(N)O
Reaction energy: 291 ± 3 kJ/mol
Barrier: 306 ± 3 kJ/mol

Reactant: CC(=O)NCC(N)(O)C#N
Product: C=C(O)NCC(N)(O)C#N
Reaction energy: 111 ± 3 kJ/mol
Barrier: 310 ± 3 kJ/mol

Reactant: COC(=O)/C=C/C(C)=O.c1cc[nH]c1
Product: COC(=O)[C@@H]1C=C(C)O[C@H]2C=CN[C@H]21
Reaction energy: -7 ± 4 kJ/mol
Barrier: 108 ± 4 kJ/mol

Reactant: COC(=O)/C=C/C(C)=O.c1cc[nH]c1
Product: COC1=C[C@@H](C(C)=O)[C@H]2C=CN[C@H]2O1
Reaction energy: 59 ± 4 kJ/mol
Barrier: 152 ± 4 kJ/mol

Reactant: C=CN1CCC(C)=C1N
Product: C/C=[N+]1/CCC(C)=C1[NH-]
Reaction energy: 116 ± 3 kJ/mol
Barrier: 172 ± 3 kJ/mol

Reactant: C=CN1CCC(C)=C1N
Product: C=C[NH+]1CCC(C)=C1[NH-]
Reaction energy: 179 ± 3 kJ/mol
Barrier: 262 ± 3 kJ/mol

Reactant: C=CN1CCC(C)=C1N
Product: C=C.CC1=CCN=C1N
Reaction energy: 32 ± 3 kJ/mol
Barrier: 278 ± 3 kJ/mol

Reactant: C=CN1CCC(C)=C1N
Product: C=C/C(C)=C(N)\N=C/C
Reaction energy: 29 ± 3 kJ/mol
Barrier: 300 ± 3 kJ/mol

Reactant: CC#CCC(O)(C#N)C1CC1
Product: C=C=CC.N#CC(=O)C1CC1
Reaction energy: 73 ± 3 kJ/mol
Barrier: 192 ± 3 kJ/mol

Reactant: CC#CCC(O)(C#N)C1CC1
Product: C=C=C(C)N=C=C(O)C1CC1
Reaction energy: 155 ± 3 kJ/mol
Barrier: 229 ± 3 kJ/mol

Reactant: CC#CCC(O)(C#N)C1CC1
Product: CC#CC.N#CC(=O)C1CC1
Reaction energy: 56 ± 3 kJ/mol
Barrier: 376 ± 3 kJ/mol

Reactant: CC#CCC(O)(C#N)C1CC1
Product: C#C/C(C)=N\C=C(/O)C1CC1
Reaction energy: 48 ± 3 kJ/mol
Barrier: 402 ± 3 kJ/mol

Reactant: C=CC(=O)C[SiH3].[SiH4]
Product: C/C=C(/C[SiH3])O[SiH3]
Reaction energy: -169 ± 2 kJ/mol
Barrier: 115 ± 2 kJ/mol

Reactant: C=CC(=O)C[SiH3].[SiH4]
Product: C=CC(C[SiH3])O[SiH3]
Reaction energy: -146 ± 2 kJ/mol
Barrier: 161 ± 2 kJ/mol

Reactant: C=CC(=O)C[SiH3].[SiH4]
Product: O/C(=C\C[SiH3])C[SiH3]
Reaction energy: -83 ± 2 kJ/mol
Barrier: 161 ± 2 kJ/mol

Reactant: C=CC(=O)C[SiH3].[SiH4]
Product: O=C(C[SiH3])CC[SiH3]
Reaction energy: -128 ± 2 kJ/mol
Barrier: 216 ± 2 kJ/mol

Reactant: C=C(C)C(=C=CC)SC#N
Product: C=C(C)C#CC(C)N=C=S
Reaction energy: -8 ± 3 kJ/mol
Barrier: 109 ± 3 kJ/mol

Reactant: C=C(C)C(=C=CC)SC#N
Product: C/C=C1/CC(C)=C1SC#N
Reaction energy: -27 ± 3 kJ/mol
Barrier: 141 ± 3 kJ/mol

Reactant: C=C(C)C(=C=CC)SC#N
Product: CC=C=C=C(C)CN=C=S
Reaction energy: 22 ± 3 kJ/mol
Barrier: 144 ± 3 kJ/mol

Reactant: C=C(C)C(=C=CC)SC#N
Product: C=CC1=C(SC#N)C1(C)C
Reaction energy: 69 ± 3 kJ/mol
Barrier: 251 ± 3 kJ/mol

Reactant: C=C(C)C(=C=CC)SC#N
Product: C=C1CC(=N)SC1=C=CC
Reaction energy: -34 ± 3 kJ/mol
Barrier: 309 ± 3 kJ/mol

Reactant: C=C(C)C(=C=CC)SC#N
Product: C#CC.CCC#CSC#N
Reaction energy: 188 ± 3 kJ/mol
Barrier: 330 ± 3 kJ/mol

Reactant: C#CCCC(=O)C=C.NN
Product: C#CCCC(=O)CCNN
Reaction energy: -75 ± 3 kJ/mol
Barrier: 168 ± 3 kJ/mol